Calculated reaction energies (electronic energies, gas phase; products apart; closed-shell steps only; from a machine-learned potential)

Reactant: NP(O)CC1CC1
Product: [NH3+]P([O-])CC1CC1
Reaction energy: +18.0 ± 0.5 kcal/mol

Reactant: NP(O)CC1CC1
Product: N=PCC1CC1.O
Reaction energy: +41.6 ± 0.5 kcal/mol

Reactant: NP(O)CC1CC1
Product: N.O/P=C\C1CC1
Reaction energy: +31.3 ± 0.5 kcal/mol

---

Reactant: NC[C@H]1C[C@@H]1c1ccc(C(F)(F)F)cc1
Product: [NH3+]C[C-]1CC1c1ccc(C(F)(F)F)cc1
Reaction energy: +69.1 ± 1.1 kcal/mol

Reactant: NC[C@H]1C[C@@H]1c1ccc(C(F)(F)F)cc1
Product: C=C(/C=C1/C=CC(C(F)(F)F)=CC1)CN
Reaction energy: +21.3 ± 1.1 kcal/mol

---

Reactant: C=C(CC)C(C)CCSN
Product: C=C(CC)C(C)CC=S.N
Reaction energy: +10.0 ± 0.7 kcal/mol

Reactant: C=C(CC)C(C)CCSN
Product: C=CC(C)C(=C)CC.NS
Reaction energy: +25.4 ± 0.7 kcal/mol

---

Reactant: CC(=O)OC(N)CN(C)C
Product: CC(=O)O.CN(C)CC=N
Reaction energy: +16.3 ± 0.7 kcal/mol

Reactant: CC(=O)OC(N)CN(C)C
Product: CC(N)=O.CN(C)CC=O
Reaction energy: +14.5 ± 0.7 kcal/mol

Reactant: CC(=O)OC(N)CN(C)C
Product: CC(=O)OC=N.CN(C)C
Reaction energy: +21.0 ± 0.7 kcal/mol